Calculated reactions (gas phase, electronic energies; closed-shell steps only)

reaction, barrier (kcal/mol)
C=NCC(C)=C(C)C>>C=C(C)C1(C)CN1C,44.1 ± 0.6
C=NCC(C)=C(C)C>>C=C1CNCC1(C)C,61.8 ± 2.1
C=NCC(C)=C(C)C>>CC1=C(C)CNCC1,88.8 ± 0.6
C=NCC(C)=C(C)C>>CC(C)C1(C)C=NC1,95.8 ± 0.6
C#CCC(C=[N+](C)C)C(C)=O>>C=C1CC1(C=[N+](C)C)C(C)=O,63.8 ± 0.8
C#CCC(C=[N+](C)C)C(C)=O>>CC(=O)C(C=[N+](C)C)C1C=C1,81.2 ± 0.9
C#CCC(C=[N+](C)C)C(C)=O>>C#C/C=C/C=[N+](C)C.CC=O,81.6 ± 0.8
C=CC(C)(CN)NOC>>C/C=C(/C)NOC.C=N,53.1 ± 0.6
C=CC(C)(CN)NOC>>C/C=C(\C)NOC.C=N,54.7 ± 0.6
C=CC(C)(CN)NOC>>C=COC.CC(=N)CN,65.4 ± 2.1
C=CC(C)(CN)NOC>>CON1[C@H](C)[C@]1(C)CN,71.5 ± 0.6
C=CC(C)(CN)NOC>>C=CC(C)(NCN)OC,71.6 ± 0.6
C=CC(C)(CN)NOC>>C=CC(CN)(NC)OC,75.1 ± 0.6
CNC1(C(C)=O)BN(C)C1>>C=[N+](C)/[BH-]=C(\NC)C(C)=O,39.2 ± 2.1
CNC1(C(C)=O)BN(C)C1>>CN1B[C@]2(C1)N(C)[C@@]2(C)O,56.7 ± 0.7
CNC1(C(C)=O)BN(C)C1>>C/C(O)=C1\BN(C)C1.C=N,58.2 ± 0.7
CNC1(C(C)=O)BN(C)C1>>CNC1(C(C)=O)[BH2-][N+](C)=C1,62.0 ± 0.7
CNC1(C(C)=O)BN(C)C1>>C=C(O)C1(NC)BN(C)C1,68.9 ± 0.7
CNC1(C(C)=O)BN(C)C1>>C.C/N=C1\BN(C)C1.[C-]#[O+],79.8 ± 0.7